Computed reactions, easiest found (gas phase, electronic energies; products apart; machine-learned potential, ±0.8 kcal/mol)

From CC1(C)CCC(Cl)(Cl)C(S)O1
* CC(C)(O)CCC(Cl)(Cl)C=S, ΔE = +13.4 kcal/mol, barrier 46.0 kcal/mol
* CC1(C)CCC(Cl)=C(S)O1.Cl, ΔE = +10.8 kcal/mol, barrier 58.5 kcal/mol
* CC1(C)CC=C(Cl)C(S)O1.Cl, ΔE = +17.1 kcal/mol, barrier 59.1 kcal/mol
* C=C(C)CCC(Cl)(Cl)C(O)S, ΔE = +15.8 kcal/mol, barrier 67.4 kcal/mol
* CC(C)(CCC(Cl)Cl)OC=S, ΔE = +11.6 kcal/mol, barrier 78.6 kcal/mol